Calculated reaction energies (gas phase, no zero-point energy; products apart; ±3 kJ/mol)

reaction, reaction energy (kJ/mol)
C=C=C/C=C(\N)CNC>>C=C/C=C\C(=N)CNC  -46
C=C=C/C=C(\N)CNC>>C=C1[CH-]C=C(CNC)[NH2+]1  +91
C=C=C/C=C(\N)CNC>>CNCc1ccc(C)[nH]1  -184
C=C=C/C=C(\N)CNC>>C=C=CCC(=C)N.C=N  +94
C=C=C/C=C(\N)CNC>>C=C1C=CC(N)CNC1  -87